Computed reactions, easiest found (gas phase, no zero-point energy; reactants and products apart; closed-shell steps only)

Reactant: CC(=O)O.CP(C)C1C=CCC1
Product: CC(=O)O[C@H]1CCC[C@@H]1P(C)C
Reaction energy: -15.1 ± 0.8 kcal/mol
Barrier: 32.6 ± 0.8 kcal/mol

Reactant: CC(=O)O.CP(C)C1C=CCC1
Product: CC(=O)O[C@H]1CCC[C@H]1P(C)C
Reaction energy: -15.7 ± 0.8 kcal/mol
Barrier: 33.0 ± 0.8 kcal/mol

Reactant: CC(=O)O.CP(C)C1C=CCC1
Product: C[C@H]1CC[C@H](P(C)C)[C@H]1C(=O)O
Reaction energy: -22.8 ± 0.8 kcal/mol
Barrier: 86.7 ± 0.8 kcal/mol

* * *

Reactant: CC(=O)O.Fc1ccc(C2C=CCC2)cc1
Product: CC(=O)O[C@H]1CCC[C@@H]1c1ccc(F)cc1
Reaction energy: -14.8 ± 1.1 kcal/mol
Barrier: 34.4 ± 1.1 kcal/mol

Reactant: CC(=O)O.Fc1ccc(C2C=CCC2)cc1
Product: CC(=O)O[C@H]1CC[C@H](c2ccc(F)cc2)C1
Reaction energy: -15.0 ± 1.1 kcal/mol
Barrier: 36.4 ± 1.1 kcal/mol

Reactant: CC(=O)O.Fc1ccc(C2C=CCC2)cc1
Product: CC(=O)O[C@H]1CCC[C@H]1c1ccc(F)cc1
Reaction energy: -14.6 ± 1.1 kcal/mol
Barrier: 49.1 ± 1.1 kcal/mol

* * *

Reactant: C=CC1C=CCC1.CC(=O)O
Product: CC(=O)O[C@H](C)[C@@H]1C=CCC1
Reaction energy: -18.9 ± 0.4 kcal/mol
Barrier: 32.4 ± 0.5 kcal/mol

Reactant: C=CC1C=CCC1.CC(=O)O
Product: C=C[C@H]1CC[C@H](OC(C)=O)C1
Reaction energy: -15.7 ± 0.4 kcal/mol
Barrier: 33.0 ± 0.4 kcal/mol

Reactant: C=CC1C=CCC1.CC(=O)O
Product: CC(O)(O)C/C=C1/C=CCC1
Reaction energy: -8.0 ± 0.4 kcal/mol
Barrier: 40.0 ± 0.4 kcal/mol

Reactant: C=CC1C=CCC1.CC(=O)O
Product: C=C[C@H]1CCC[C@H]1OC(C)=O
Reaction energy: -15.2 ± 0.4 kcal/mol
Barrier: 40.2 ± 0.4 kcal/mol

* * *

Reactant: CC(=O)CC1C=CCC1.CC(=O)O
Product: CC(=O)C[C@H]1CC[C@@H](OC(C)=O)C1
Reaction energy: -15.8 ± 0.5 kcal/mol
Barrier: 31.6 ± 0.5 kcal/mol

* * *

Reactant: C1=CCCC1.CC(=O)O
Product: CC(=O)OC1CCCC1
Reaction energy: -15.4 ± 0.4 kcal/mol
Barrier: 32.6 ± 0.4 kcal/mol

Reactant: C1=CCCC1.CC(=O)O
Product: CC(O)(O)C1C=CCC1
Reaction energy: -1.3 ± 0.4 kcal/mol
Barrier: 46.1 ± 0.4 kcal/mol

Reactant: C1=CCCC1.CC(=O)O
Product: CC(=O)[C@H]1CCC[C@H]1O
Reaction energy: -6.0 ± 0.4 kcal/mol
Barrier: 53.7 ± 0.4 kcal/mol

Reactant: C1=CCCC1.CC(=O)O
Product: CC(O)(O)C1=CCCC1
Reaction energy: -0.2 ± 0.4 kcal/mol
Barrier: 76.6 ± 0.4 kcal/mol

Reactant: C1=CCCC1.CC(=O)O
Product: C[C@]1(O)O[C@H]2CC[C@@H]1C2
Reaction energy: -4.1 ± 0.4 kcal/mol
Barrier: 80.4 ± 0.4 kcal/mol

Reactant: C1=CCCC1.CC(=O)O
Product: CC(O)(O)C1CC=CC1
Reaction energy: 0.0 ± 0.4 kcal/mol
Barrier: 83.5 ± 0.4 kcal/mol

* * *

Reactant: CC(=O)O.ClC1C=CCC1
Product: CC(=O)O[C@H]1CCC[C@@H]1Cl
Reaction energy: -14.4 ± 0.7 kcal/mol
Barrier: 33.9 ± 0.7 kcal/mol

Reactant: CC(=O)O.ClC1C=CCC1
Product: CC(=O)O[C@H]1CC[C@@H](Cl)C1
Reaction energy: -14.4 ± 0.7 kcal/mol
Barrier: 34.0 ± 0.7 kcal/mol

Reactant: CC(=O)O.ClC1C=CCC1
Product: CC(O)(O)[C@H]1C=CC[C@@H]1Cl
Reaction energy: -0.1 ± 0.7 kcal/mol
Barrier: 46.5 ± 0.7 kcal/mol

Reactant: CC(=O)O.ClC1C=CCC1
Product: CC(O)(O)C1C=C(Cl)CC1
Reaction energy: 2.7 ± 0.7 kcal/mol
Barrier: 50.0 ± 0.7 kcal/mol

Reactant: CC(=O)O.ClC1C=CCC1
Product: CC(=O)O[C@H]1CCC[C@H]1Cl
Reaction energy: -14.1 ± 0.7 kcal/mol
Barrier: 55.6 ± 0.7 kcal/mol

* * *

Reactant: CC(C)(C)C1C=CCC1.N
Product: CC(C)(C)[C@H]1CCC[C@H]1N
Reaction energy: -10.7 ± 0.7 kcal/mol
Barrier: 60.9 ± 0.7 kcal/mol

* * *

Reactant: CC1C=CCC1.N
Product: C[C@H]1CC[C@@H](N)C1
Reaction energy: -13.7 ± 0.5 kcal/mol
Barrier: 56.6 ± 0.5 kcal/mol

Reactant: CC1C=CCC1.N
Product: C[C@H]1CC[C@H](N)C1
Reaction energy: -13.8 ± 0.5 kcal/mol
Barrier: 57.7 ± 0.5 kcal/mol

Reactant: CC1C=CCC1.N
Product: C[C@H]1CCC[C@@H]1N
Reaction energy: -13.9 ± 0.5 kcal/mol
Barrier: 59.8 ± 0.5 kcal/mol

* * *

Reactant: C1=CCCC1.N
Product: NC1CCCC1
Reaction energy: -13.6 ± 0.4 kcal/mol
Barrier: 57.7 ± 0.4 kcal/mol

* * *

Reactant: N.N#CCC1C=CCC1
Product: N#CC[C@H]1CC[C@H](N)C1
Reaction energy: -14.4 ± 0.6 kcal/mol
Barrier: 55.5 ± 0.7 kcal/mol

Reactant: N.N#CCC1C=CCC1
Product: N#CC[C@H]1CCC[C@@H]1N
Reaction energy: -15.0 ± 0.6 kcal/mol
Barrier: 57.0 ± 0.7 kcal/mol

Reactant: N.N#CCC1C=CCC1
Product: N#CC[C@H]1CCC[C@H]1N
Reaction energy: -14.7 ± 0.6 kcal/mol
Barrier: 57.9 ± 0.6 kcal/mol

Reactant: N.N#CCC1C=CCC1
Product: N=C(N)CC1C=CCC1
Reaction energy: -7.8 ± 0.6 kcal/mol
Barrier: 58.4 ± 0.6 kcal/mol

Reactant: N.N#CCC1C=CCC1
Product: N[C@H]1CC[C@H]2C[C]N[C@H]21
Reaction energy: 21.2 ± 0.6 kcal/mol
Barrier: 69.7 ± 0.7 kcal/mol

Reactant: N.N#CCC1C=CCC1
Product: NC1=N[C@H]2CCC[C@H]2C1
Reaction energy: -24.5 ± 0.6 kcal/mol
Barrier: 84.2 ± 0.6 kcal/mol

* * *

Reactant: C1=CC(c2ccccc2)CC1.N
Product: N[C@H]1CCC[C@@H]1c1ccccc1
Reaction energy: -14.3 ± 0.8 kcal/mol
Barrier: 59.6 ± 0.8 kcal/mol

Reactant: C1=CC(c2ccccc2)CC1.N
Product: N[C@]1([C@@H]2C=CCC2)C=CC=CC1
Reaction energy: 19.1 ± 0.8 kcal/mol
Barrier: 70.7 ± 0.8 kcal/mol

Reactant: C1=CC(c2ccccc2)CC1.N
Product: N[C@H]1C=CC=C[C@@H]1[C@@H]1C=CCC1
Reaction energy: 21.5 ± 0.8 kcal/mol
Barrier: 73.3 ± 0.8 kcal/mol

* * *

Reactant: FC(F)(F)C1C=CCC1.N
Product: N[C@H]1CC[C@@H](C(F)(F)F)C1
Reaction energy: -14.3 ± 0.7 kcal/mol
Barrier: 54.0 ± 0.7 kcal/mol

Reactant: FC(F)(F)C1C=CCC1.N
Product: N[C@H]1CC[C@H](C(F)(F)F)C1
Reaction energy: -14.3 ± 0.7 kcal/mol
Barrier: 55.9 ± 0.7 kcal/mol

Reactant: FC(F)(F)C1C=CCC1.N
Product: N[C@H]1CCC[C@@H]1C(F)(F)F
Reaction energy: -14.6 ± 0.7 kcal/mol
Barrier: 59.2 ± 0.7 kcal/mol

Reactant: FC(F)(F)C1C=CCC1.N
Product: NC1=CC(C(F)(F)F)CC1.[H][H]
Reaction energy: 13.2 ± 0.7 kcal/mol
Barrier: 88.5 ± 0.7 kcal/mol